Isomers by computed energy, eV (gas phase, electronic energies; best shapes found; ±0.013 eV)

isomer,energy
O=C(O)/C(O)=C\O,0.00
O=C(O)C(=O)CO,0.07
O=C(O)C1(O)CO1,0.74
O=C1COC1(O)O,1.10
O=C1OC1(O)CO,1.27